Computed reactant, transition state and product (gas phase, electronic energies; from a machine-learned potential, ±3 kJ/mol)

CC/C=C(/F)C(C)CC → C/C=C(\F)CCC.C=C (loss of ethylene)

Start (Å)
C -1.889 2.515 1.142
C -0.548 1.812 0.943
C -0.603 0.378 1.367
C -0.355 -0.680 0.602
F -0.464 -1.909 1.177
C 0.059 -0.780 -0.829
C -0.957 -1.596 -1.628
C 1.465 -1.379 -0.949
C 2.538 -0.516 -0.303
H -2.661 2.050 0.532
H -2.206 2.454 2.183
H -1.823 3.567 0.871
H 0.215 2.326 1.533
H -0.241 1.895 -0.098
H -0.890 0.177 2.393
H 0.088 0.234 -1.229
H -1.950 -1.150 -1.573
H -0.658 -1.645 -2.675
H -1.019 -2.613 -1.245
H 1.685 -1.510 -2.010
H 1.462 -2.377 -0.506
H 2.355 -0.396 0.764
H 2.552 0.479 -0.751
H 3.526 -0.954 -0.429

Saddle point (Å), 249 kJ/mol above the start
C -1.396 1.452 2.225
C -1.424 0.224 1.324
C -1.137 0.554 -0.128
C 0.172 0.878 -0.532
F 0.253 1.548 -1.714
C 1.269 0.106 -0.194
C 2.643 0.393 -0.732
C 0.767 -1.656 -1.122
C -0.616 -1.902 -1.158
H -1.642 1.192 3.254
H -2.114 2.198 1.884
H -0.410 1.914 2.214
H -0.709 -0.519 1.682
H -2.404 -0.251 1.377
H -1.905 1.153 -0.610
H 1.234 -0.280 0.817
H 3.264 -0.500 -0.685
H 2.592 0.723 -1.768
H 3.136 1.174 -0.152
H 1.265 -1.407 -2.049
H 1.374 -2.218 -0.425
H -1.159 -0.618 -0.693
H -1.123 -1.869 -2.113
H -1.046 -2.578 -0.430

Product (Å), 101 kJ/mol from the start
C -1.222 1.453 2.237
C -1.394 0.278 1.282
C -1.186 0.646 -0.181
C 0.229 0.877 -0.585
F 0.301 1.264 -1.887
C 1.354 0.719 0.100
C 2.728 0.924 -0.453
C 0.538 -2.383 -1.381
C -0.687 -2.882 -1.532
H -1.387 1.147 3.269
H -1.940 2.240 2.003
H -0.225 1.886 2.168
H -0.718 -0.536 1.551
H -2.404 -0.119 1.389
H -1.758 1.545 -0.424
H 1.255 0.404 1.129
H 3.285 -0.013 -0.457
H 2.691 1.304 -1.470
H 3.293 1.629 0.158
H 0.975 -1.726 -2.119
H 1.137 -2.612 -0.511
H -1.570 -0.149 -0.825
H -1.285 -2.651 -2.402
H -1.127 -3.535 -0.792

Changing bonds at start, saddle and product (Å; atoms numbered as listed): C6-C8 1.53, 2.05, 3.53; C9-H22 1.09, 1.47, 2.96; C3-H22 3.12, 1.30, 1.09


C=CCC1(N)CCOC1 → C=CC.NC1=CCOC1 (loss of propene)

Start (Å)
C 1.878 2.349 -0.134
C 0.615 1.930 -0.211
C 0.138 0.852 -1.132
C -0.432 -0.395 -0.453
N -0.896 -1.294 -1.511
C 0.537 -1.070 0.543
C -0.390 -1.608 1.649
O -1.725 -1.314 1.238
C -1.628 -0.135 0.456
H 2.651 1.908 -0.749
H 2.169 3.142 0.540
H -0.129 2.409 0.417
H -0.642 1.242 -1.789
H 0.964 0.543 -1.778
H -0.105 -1.665 -2.024
H -1.368 -2.086 -1.089
H 1.244 -0.348 0.949
H 1.102 -1.860 0.051
H -0.324 -2.684 1.796
H -0.186 -1.112 2.601
H -1.455 0.734 1.100
H -2.555 -0.010 -0.098

Saddle point (Å), 262 kJ/mol above the start
C 1.833 1.247 0.442
C 0.610 1.844 0.044
C 0.001 1.336 -1.086
C -0.518 -0.608 -0.558
N -0.667 -1.082 -1.905
C 0.446 -1.077 0.359
C -0.204 -1.025 1.722
O -1.613 -1.028 1.480
C -1.813 -0.404 0.221
H 2.565 1.077 -0.342
H 2.274 1.550 1.385
H 0.013 2.368 0.782
H -0.969 1.687 -1.408
H 0.637 0.978 -1.887
H 0.228 -1.354 -2.288
H -1.258 -1.906 -1.907
H 1.396 0.034 0.536
H 1.114 -1.883 0.090
H 0.037 -1.881 2.347
H 0.061 -0.106 2.262
H -2.055 0.652 0.365
H -2.653 -0.888 -0.279

Product (Å), 68 kJ/mol from the start
C 1.979 1.481 0.488
C 0.659 2.169 0.624
C -0.288 2.164 -0.312
C -0.487 -1.331 -0.754
N -0.156 -1.230 -2.102
C 0.280 -1.586 0.306
C -0.531 -1.410 1.551
O -1.871 -1.200 1.096
C -1.876 -0.995 -0.305
H 2.057 0.981 -0.475
H 2.801 2.191 0.581
H 0.479 2.702 1.551
H -1.226 2.680 -0.163
H -0.147 1.636 -1.246
H 0.720 -1.665 -2.343
H -0.888 -1.534 -2.724
H 2.111 0.734 1.273
H 1.332 -1.826 0.297
H -0.526 -2.286 2.202
H -0.204 -0.545 2.137
H -2.124 0.044 -0.548
H -2.629 -1.645 -0.761

Bond lengths, start to saddle to product (Å; atoms in order): C3-C4 1.53, 2.08, 3.53; C6-H17 1.09, 1.47, 3.11; C1-H17 2.97, 1.29, 1.09